Calculated reactions, lowest barriers found (gas phase, electronic energies; reactants and products apart; closed-shell steps only; machine-learned potential, ±0.8 kcal/mol)

reaction, reaction energy, barrier (kcal/mol)
CC(F)CNCN >> C=N.CC(F)CN  18.7  57.1
CC(F)CNCN >> C=CCNCN.F  18.1  57.8
CC(F)CNCN >> C=NCC(C)F.N  12.8  58.8
CC(F)CNCN >> C/C=C/NCN.F  11.8  63.0
CC(=O)OC(=[OH+])CC(C)(C)C >> CC(=[OH+])OC(=O)CC(C)(C)C  1.0  3.6
O=C=CC(=S)Cl.O=CC(=O)O >> O=CC1(O)OC(=O)C=C(Cl)S1  -14.2  10.9
O=C=CC(=S)Cl.O=CC(=O)O >> O=CC(=O)O/C(O)=C/C(=S)Cl  -11.2  12.9
O=C=CC(=S)Cl.O=CC(=O)O >> O=CC(=O)OC(=O)/C=C(\S)Cl  -13.9  16.3
O=C=CC(=S)Cl.O=CC(=O)O >> O=CC(=O)OC(=O)CC(=S)Cl  -13.7  19.8
O=C=CC(=S)Cl.O=CC(=O)O >> O=C=CC(S)(Cl)OC(=O)C=O  5.8  25.8
O=C=CC(=S)Cl.O=CC(=O)O >> O=C(O)C1OSC(Cl)=CC1=O  -12.4  32.5